Loss of formaldehyde: 6 computed examples (gas phase, no zero-point energy; closed-shell steps only; machine-learned potential)

(barrier; kJ/mol)
C/N=C\C(N)CO | C/N=C\CN.C=O | 391 ± 2
CCC(C)(O)C#COCO | C=O.CCC(C)(O)C#CO | 204 ± 2
OCCC1=COCO1 | C=O.CC1=COCO1 | 391 ± 1
C/C(N=O)=C(/Br)C(=O)CO | C=O.CC(N=O)C(Br)=C=O | 252 ± 9
CN(C)C(CO)OCP | C=O.CN(C)COCP | 418 ± 3
CO[C@@]1(C)C(N)=C[C@@H]1F | C=O.CC1=C(N)CC1F | 214 ± 3